Lowest calculated barriers found (gas phase, electronic energies; reactants and products apart; from a machine-learned potential)

**C1=COCCC1.C=NC=C=NN**
→ N/N=C1/C=NC[C@@H]2CCCO[C@H]12: activation energy 84 ± 4 kJ/mol, ΔE = -265 ± 4 kJ/mol
→ C=N[C@@H](C#N)[C@@H]1OCCC[C@@H]1N: activation energy 163 ± 9 kJ/mol, ΔE = -287 ± 4 kJ/mol
→ NN=C=C=NCC1CCCCO1: activation energy 180 ± 4 kJ/mol, ΔE = -54 ± 4 kJ/mol
→ CN(C=C=NN)C1CC=COC1: activation energy 241 ± 9 kJ/mol, ΔE = -59 ± 4 kJ/mol

* * *

**C#C/C=C(\O)C=C**
→ C=C=CC(=O)C=C: activation energy 162 ± 1 kJ/mol, ΔE = -19 ± 1 kJ/mol
→ C#CC1CC=C1O: activation energy 197 ± 1 kJ/mol, ΔE = 69 ± 1 kJ/mol
→ C=C=CC(O)=C=C: activation energy 397 ± 1 kJ/mol, ΔE = 92 ± 2 kJ/mol

* * *

**CSCC1(O)C=NC1**
→ C=N/C=C(/O)CSC: activation energy 129 ± 2 kJ/mol, ΔE = -54 ± 2 kJ/mol
→ [C-]#[N+]CC(O)CSC: activation energy 296 ± 2 kJ/mol, ΔE = -36 ± 2 kJ/mol
→ CS/C=C1\C=NC1.O: activation energy 298 ± 2 kJ/mol, ΔE = 54 ± 2 kJ/mol

* * *

**COCN(C)P.CPC(C)=S**
→ COCN(C)PSC(C)PC: activation energy 129 ± 3 kJ/mol, ΔE = -143 ± 3 kJ/mol
→ CPC(C)(S)COCN(C)P: activation energy 249 ± 3 kJ/mol, ΔE = -80 ± 3 kJ/mol